Easiest reactions found, calculated (gas phase, electronic energies; reactants and products apart; closed-shell steps only; ±0.8 kcal/mol)

Reactant: C#COC1CS1.CCC1=CCC1
Product: CCC1=CC[C@H]1/C=C/O[C@@H]1CS1
Reaction energy: -50.1 kcal/mol
Barrier: 32.0 kcal/mol

Reactant: C#COC1CS1.CCC1=CCC1
Product: C=C(O[C@H]1CS1)[C@]1(CC)C=CC1
Reaction energy: -51.3 kcal/mol
Barrier: 33.6 kcal/mol

Reactant: C#COC1CS1.CCC1=CCC1
Product: C=C(O[C@H]1CS1)[C@@]1(CC)C=CC1
Reaction energy: -51.0 kcal/mol
Barrier: 36.2 kcal/mol

* * *

Reactant: CN(CN)C1=CC1
Product: C=C[C]N(C)CN
Reaction energy: 1.6 kcal/mol
Barrier: 37.4 kcal/mol

Reactant: CN(CN)C1=CC1
Product: C=N.CN=C1CC1
Reaction energy: 6.8 kcal/mol
Barrier: 45.5 kcal/mol

Reactant: CN(CN)C1=CC1
Product: C=N.CNC1=CC1
Reaction energy: 21.5 kcal/mol
Barrier: 65.1 kcal/mol

* * *

Reactant: CCN(C#CN[SiH2]C)C(N)N
Product: C=C.C[SiH2]NC=C=NC(N)N
Reaction energy: 14.6 kcal/mol
Barrier: 51.8 kcal/mol

Reactant: CCN(C#CN[SiH2]C)C(N)N
Product: C[SiH2]NC1[C]N(C(N)N)CC1
Reaction energy: -5.5 kcal/mol
Barrier: 52.7 kcal/mol

Reactant: CCN(C#CN[SiH2]C)C(N)N
Product: CCN([C]/C=N\[SiH2]C)C(N)N
Reaction energy: 11.7 kcal/mol
Barrier: 72.0 kcal/mol

Reactant: CCN(C#CN[SiH2]C)C(N)N
Product: CCN(C#C[SiH](C)N)C(N)N
Reaction energy: -26.7 kcal/mol
Barrier: 92.6 kcal/mol

* * *

Reactant: C=CC(=C)CBr.NOC(=O)NS
Product: C=CC(C)(CBr)O/C(=N\S)ON
Reaction energy: 5.5 kcal/mol
Barrier: 40.9 kcal/mol

* * *

Reactant: C=CC1(C)NO1.NSC(O)[SiH3]
Product: C[C@H](O[C@H]([SiH3])SN)[C@]1(C)NO1
Reaction energy: -18.8 kcal/mol
Barrier: 54.0 kcal/mol

* * *

Reactant: CN/C(O)=C(\C)ON
Product: CNC(=O)C(C)=O.N
Reaction energy: -63.5 kcal/mol
Barrier: 10.6 kcal/mol